Lowest calculated barriers found (electronic energies, gas phase; reactants and products apart; closed-shell steps only; machine-learned potential)

C=C(Cl)N(O)CC
  CC/N=C(/Cl)CO   barrier 2.19 ± 0.09 eV; ΔE = -1.44 ± 0.02 eV
  C/C(Cl)=N\O.C=C   barrier 2.43 ± 0.02 eV; ΔE = +0.39 ± 0.02 eV
  C=C(Cl)/N=C/C.O   barrier 2.51 ± 0.09 eV; ΔE = -1.27 ± 0.02 eV
  C=C(Cl)/N=C\C.O   barrier 2.76 ± 0.02 eV; ΔE = -1.03 ± 0.02 eV
  CCN1OC1(C)Cl   barrier 2.98 ± 0.02 eV; ΔE = -0.05 ± 0.02 eV


OCCC1=CCC1O
  C=C/C(=C/O)CCO   barrier 1.37 ± 0.01 eV; ΔE = -0.51 ± 0.01 eV
  C=C/C(=C\O)CCO   barrier 1.99 ± 0.01 eV; ΔE = -0.30 ± 0.01 eV
  C=C1CCC1O.C=O   barrier 2.12 ± 0.02 eV; ΔE = +0.90 ± 0.01 eV
  OCC[C@]12CC[C@H]1O2   barrier 3.34 ± 0.01 eV; ΔE = +0.54 ± 0.01 eV
  C/C=C(\C=O)CCO   barrier 3.41 ± 0.01 eV; ΔE = -0.69 ± 0.01 eV
  O=CC/C=C/CCO   barrier 3.45 ± 0.01 eV; ΔE = -0.54 ± 0.01 eV
  O[C@H]1C[C@@H]2OCC[C@@H]12   barrier 3.68 ± 0.01 eV; ΔE = +0.75 ± 0.01 eV


FB(F)F.FC(F)(F)C1=CC1
  FB(F)[C@]1(C(F)(F)F)C[C@@H]1F   barrier 1.19 ± 0.03 eV; ΔE = -0.46 ± 0.03 eV
  FB(F)[C@H]1C[C@]1(F)C(F)(F)F   barrier 1.35 ± 0.03 eV; ΔE = -0.43 ± 0.03 eV
  F/C=C(\CB(F)F)C(F)(F)F   barrier 2.05 ± 0.03 eV; ΔE = -0.72 ± 0.03 eV
  F.FB(F)C1=C(C(F)(F)F)C1   barrier 2.35 ± 0.03 eV; ΔE = +1.14 ± 0.03 eV
  F.FB(F)C1C=C1C(F)(F)F   barrier 2.44 ± 0.03 eV; ΔE = +1.29 ± 0.03 eV


CC(C)(C)/C=N/S
  CC(C)(C)/C=[NH+]/[S-]   barrier 2.11 ± 0.02 eV; ΔE = +0.26 ± 0.02 eV
  CC(C)(C)C#[N+][S-].[H][H]   barrier 2.32 ± 0.02 eV; ΔE = +1.41 ± 0.02 eV
  CC(C)(C)C#N.S   barrier 2.49 ± 0.09 eV; ΔE = -0.37 ± 0.02 eV
  CC(C)=CN(C)S   barrier 4.02 ± 0.02 eV; ΔE = +0.57 ± 0.02 eV


CO[C@H](O[SiH3])[C@](C)(Cl)Br
  CC(Cl)(Br)C=O.CO[SiH3]   barrier 1.28 ± 0.03 eV; ΔE = +0.58 ± 0.03 eV
  Br.C=C(Cl)C(OC)O[SiH3]   barrier 2.37 ± 0.03 eV; ΔE = +0.93 ± 0.03 eV
  Br.CO/C(O[SiH3])=C(/C)Cl   barrier 2.42 ± 0.03 eV; ΔE = +0.77 ± 0.03 eV
  C=C(Br)C(OC)O[SiH3].Cl   barrier 2.54 ± 0.03 eV; ΔE = +0.86 ± 0.03 eV
  CO/C(O[SiH3])=C(\C)Br.Cl   barrier 2.68 ± 0.03 eV; ΔE = +0.71 ± 0.03 eV
  CO[C@@H](Cl)[C@](C)(Br)O[SiH3]   barrier 2.78 ± 0.03 eV; ΔE = -0.12 ± 0.03 eV
  CO[C@@H]1O[SiH2]C[C@@]1(Cl)Br.[H][H]   barrier 3.39 ± 0.03 eV; ΔE = +0.52 ± 0.03 eV


C[C@H](N)[C@H](C)NC(=O)O
  C[C@H](N)[C@H](C)N=C(O)O   barrier 2.39 ± 0.03 eV; ΔE = +0.79 ± 0.03 eV
  C[C@H](N)[C@H](C)N=C=O.O   barrier 2.64 ± 0.03 eV; ΔE = +1.01 ± 0.03 eV
  C/C=C(\C)N.N=C(O)O   barrier 3.04 ± 0.03 eV; ΔE = +1.57 ± 0.03 eV
  C=CC(C)NC(=O)O.N   barrier 3.20 ± 0.03 eV; ΔE = +0.86 ± 0.03 eV
  C[C@@H]1NC(O)(O)C[C@@H]1N   barrier 4.03 ± 0.03 eV; ΔE = +0.90 ± 0.03 eV


CC1C=C(O)CC1
  CC1CCC(=O)C1   barrier 2.78 ± 0.01 eV; ΔE = -0.51 ± 0.01 eV
  C.OC1=CCC=C1   barrier 3.41 ± 0.01 eV; ΔE = +0.76 ± 0.01 eV
  CCC(C)C=C=O   barrier 3.66 ± 0.01 eV; ΔE = +0.45 ± 0.01 eV


CC(=O)O.FC1=CC1
  CC(=O)OC1(F)CC1   barrier 0.81 ± 0.02 eV; ΔE = -2.00 ± 0.02 eV
  CC(O)(O)C1C=C1F   barrier 1.61 ± 0.02 eV; ΔE = -0.01 ± 0.02 eV
  C=C(O)O[C@H]1C[C@@H]1F   barrier 1.81 ± 0.02 eV; ΔE = -0.66 ± 0.02 eV
  CC(O)OC1(F)C=C1   barrier 1.97 ± 0.03 eV; ΔE = -0.18 ± 0.02 eV
  CC(=O)[C@]1(F)C[C@@H]1O   barrier 2.17 ± 0.03 eV; ΔE = -1.59 ± 0.02 eV


Br.N#CC1=CC1
  C=C(C#N)CBr   barrier 1.24 ± 0.02 eV; ΔE = -2.25 ± 0.02 eV
  N=C(Br)C1=CC1   barrier 1.42 ± 0.02 eV; ΔE = -0.29 ± 0.02 eV
  N#C[C@H]1C[C@@H]1Br   barrier 1.50 ± 0.09 eV; ΔE = -1.90 ± 0.02 eV


Br.SC1=CC1
  SC1(Br)CC1   barrier 0.60 ± 0.02 eV; ΔE = -1.76 ± 0.02 eV
  C/C(S)=C\Br   barrier 1.50 ± 0.02 eV; ΔE = -2.21 ± 0.02 eV


C=CO.OC1=CC1
  O=CC[C@H]1C[C@@H]1O   barrier 0.98 ± 0.01 eV; ΔE = -2.37 ± 0.01 eV
  C[C@H](O)[C@H]1CC1=O   barrier 1.04 ± 0.01 eV; ΔE = -2.04 ± 0.01 eV


C=C[C@H]1CCCN[Si@H]1N
  C/C=C/CCCN[SiH]=N   barrier 2.59 ± 0.03 eV; ΔE = +1.64 ± 0.03 eV
  C1CN[Si@H]2NCC[C@H]2C1   barrier 3.22 ± 0.03 eV; ΔE = -0.30 ± 0.03 eV
  C=CCN[SiH](N)/C=C/C   barrier 3.30 ± 0.03 eV; ΔE = +0.71 ± 0.03 eV
  C=CCC(C=C)[SiH](N)N   barrier 3.37 ± 0.03 eV; ΔE = +0.49 ± 0.03 eV
  C=C[C@@H](CC)[Si@H](N)N=C   barrier 4.67 ± 0.03 eV; ΔE = +0.92 ± 0.03 eV